Computed reactions, easiest found (gas phase, no zero-point energy; relative to separate molecules; products apart, ions in contact)

Reactions of C#C[C@@]1(CC=O)SCC[C@@H]1O

| product | reaction energy (kcal/mol) | barrier (kcal/mol) |
|---|---|---|
| C=C=C(CC=O)SCCC=O | 6.0 ± 0.8 | 48.2 ± 0.8 |
| C=COC=C=C1SCCC1O | 12.2 ± 0.8 | 48.9 ± 0.8 |
| C=C=C(CC=O)C(O)CC=S | 13.4 ± 0.8 | 53.3 ± 0.8 |
| O=C1C[C-]2[S+]3CCC(O)C23C1 | 12.1 ± 0.8 | 58.7 ± 0.8 |
| C=C=C1SCCC1O.C=C=O | 18.1 ± 0.8 | 63.5 ± 0.8 |
| C#C/C(=C\C=O)C(O)CCS | 14.2 ± 0.8 | 64.2 ± 2.1 |
| O=C1C=C[C@@]2(C1)SCC[C@@H]2O | -42.4 ± 0.8 | 65.8 ± 0.8 |
| C#CC(C=O)(CC=O)SCC | 12.0 ± 0.8 | 90.6 ± 0.8 |


Reactions of C=COC.CN(C)/C=C/C(=O)O

| product | reaction energy (kcal/mol) | barrier (kcal/mol) |
|---|---|---|
| CO[C@@H]1C[C@@H](N(C)C)C=C(O)O1 | -3.5 ± 0.8 | 32.0 ± 0.8 |
| COCCOC(=O)/C=C/N(C)C | -9.0 ± 0.8 | 46.9 ± 0.8 |


Reactions of CN(C)/C=C\Br.CNC

| product | reaction energy (kcal/mol) | barrier (kcal/mol) |
|---|---|---|
| CN(C)/C=C\[NH+](C)C.[Br-] | -7.3 ± 0.7 | 34.5 ± 0.7 |


Reactions of C=CC(=C)C.N#CCC=C=O

| product | reaction energy (kcal/mol) | barrier (kcal/mol) |
|---|---|---|
| C=C[C@@]1(C)CC(=O)[C@H]1CC#N | -26.3 ± 0.8 | 15.1 ± 0.8 |
| C=C[C@@]1(C)CC(=O)[C@@H]1CC#N | -26.5 ± 0.8 | 15.6 ± 0.9 |
| C=C(C)CCN=C=CC=C=O | 7.4 ± 0.8 | 46.0 ± 0.8 |


Reactions of CCC=C=O.S

| product | reaction energy (kcal/mol) | barrier (kcal/mol) |
|---|---|---|
| CCCC(=O)S | -31.8 ± 0.4 | 33.8 ± 0.4 |
| CC/C=C(\O)S | -14.2 ± 0.4 | 37.3 ± 0.4 |
| CCC(S)C=O | -20.7 ± 0.4 | 47.3 ± 2.1 |


Reactions of CC(=O)OC=C=O.c1ccncc1

| product | reaction energy (kcal/mol) | barrier (kcal/mol) |
|---|---|---|
| CC(=O)O[C@@H]1C(=O)[C@@H]2C=C[C@H]1N=C2 | -16.7 ± 0.9 | 36.3 ± 0.9 |
| CC(=O)OC#COC1CC=CC=N1 | 50.3 ± 0.9 | 70.9 ± 0.9 |